Calculated reactions (gas phase, no zero-point energy; relative to separate molecules)

reaction, barrier (kcal/mol)
C=C/C(N)=C(/O)C(C)CC -> C/C=C(N)\C(O)=C(/C)CC | 42.2 ± 0.8
C=C/C(N)=C(/O)C(C)CC -> C/C=C(N)\C(O)=C(\C)CC | 44.8 ± 0.8
C=C/C(N)=C(/O)C(C)CC -> C=C.C=CC(N)/C(O)=C\C | 68.3 ± 0.7
C=C/C(N)=C(/O)C(C)CC -> C=C[C@H](N)C(=O)[C@H](C)CC | 73.4 ± 0.7
C=C/C(N)=C(/O)C(C)CC -> CC[C@H](C)[C@]1(O)C(=N)[C@H]1C | 76.9 ± 0.7
C=C/C(N)=C(/O)C(C)CC -> CC[C@H]1CCC=C(N)[C@@H]1O | 92.9 ± 2.1
NC1=C(NS)OCC1=O -> N=C1OCC(=O)C1(N)S | 40.5 ± 2.1
NC1=C(NS)OCC1=O -> N[C@H]1C(=O)CO[C@@]12NS2 | 55.2 ± 0.6
NC1=C(NS)OCC1=O -> NC1=C([O-])C[OH+]/C1=N/S | 65.8 ± 0.6
NC1=C(NS)OCC1=O -> Nc1c(O)coc1NS | 73.3 ± 0.6
CC12C=C1N2.CON=C=C=O -> CON(C=C=O)[C@H]1C2=N[C@]21C | 23.0 ± 0.8